Easiest calculated reactions found for COC(=O)OCS(C)=O, by partner (gas phase, no zero-point energy; reactants and products apart; from a machine-learned potential)

ethanol: CCOC(O)(OC)OCS(C)=O, barrier 42.7 ± 0.8 kcal/mol, ΔE 5.4 ± 0.8 kcal/mol
vinyl alcohol: COC(O)(CC=O)OCS(C)=O, barrier 30.3 ± 0.8 kcal/mol, ΔE -6.5 ± 0.8 kcal/mol
phosphine: COC(=O)OCSC.O=[PH3], barrier 53.1 ± 0.7 kcal/mol, ΔE -30.0 ± 0.7 kcal/mol
acetic acid: COC(O)(OCS(C)=O)OC(C)=O, barrier 18.3 ± 0.9 kcal/mol, ΔE 6.0 ± 0.9 kcal/mol
isoprene: C/C=C(/C)CC(OC(=O)OC)S(C)=O, barrier 52.2 ± 2.2 kcal/mol, ΔE -25.0 ± 1.0 kcal/mol
hydrazoic acid: COC(O)(N=[N+]=[N-])OCS(C)=O, barrier 34.0 ± 0.8 kcal/mol, ΔE 1.8 ± 0.8 kcal/mol